Calculated relative energies of isomers, kJ/mol (electronic energies, gas phase; best shapes found; ±3 kJ/mol)

C[C@H]1CC(=O)S[C@@H](CBr)C1  0
C[C@H]1CC(=S)O[C@@H](CBr)C1  61
CC(/C=C/CBr)CC(=O)S  76
CC(/C=C/CBr)CC(O)=S  87
CC(C/C=C\Br)CC(O)=S  90
CC(C/C=C/Br)CC(O)=S  93
CC(CC=O)CC(=S)CBr  115
C=CCC(CBr)SC(=C)O  165

C=C1S[C@H](N)O[C@@H]1C=O  0
CC(=S)C(C=O)OC=N  20
C=C(SC=N)C(O)C=O  44
C=C(S)C(C=O)OC=N  45